Calculated reaction energies (gas phase, electronic energies; reactants and products apart; ±0.8 kcal/mol)

CC(=O)OC(=O)CCO.NN
→ CC(=O)O.NNC(=O)CCO: energy change -17.3 kcal/mol
→ CC(=O)OC(O)(CCO)NN: energy change -10.1 kcal/mol  (addition)

CC(=O)OC(=O)CC(=O)O.O=CO
→ CC(=O)OC(=O)CC(=O)OC(O)O: energy change +2.9 kcal/mol  (addition)
→ CC(=O)O.O=COC(=O)CC(=O)O: energy change +0.5 kcal/mol

BO.FCc1ccc(Cl)cc1
→ OB[C@H]1C=C(Cl)C=C[C@@H]1CF: energy change 0.0 kcal/mol  (addition)
→ OBC1(CF)C=CC(Cl)=CC1: energy change -0.4 kcal/mol  (addition)
→ OBC1(Cl)C=CC(CF)=CC1: energy change -2.3 kcal/mol  (addition)
→ OBC1C=C(CF)CC=C1Cl: energy change -2.6 kcal/mol  (addition)
→ OB[C@@]1(Cl)C=C[C@H](CF)C=C1: energy change -0.6 kcal/mol  (addition)
→ FCc1ccccc1.OBCl: energy change -37.6 kcal/mol
→ BOC1CC(Cl)=CC=C1CF: energy change +18.2 kcal/mol  (addition)
→ BOC1CC(CF)=CC=C1Cl: energy change +17.5 kcal/mol  (addition)

FB(F)F.FCc1ccco1
→ FC[C@]1(B(F)F)OC=C[C@H]1F: energy change +37.3 kcal/mol
→ F/C=C\C=C(\CF)OB(F)F: energy change +16.8 kcal/mol
→ FC/C(F)=C/C=C\OB(F)F: energy change +14.9 kcal/mol
→ F.FB(F)C(F)c1ccco1: energy change +34.9 kcal/mol

NC(=O)CF.c1ccoc1
→ N[C@]1(CF)O[C@@H]2C=C[C@H]1O2: energy change +18.9 kcal/mol  ([4+2] cycloaddition)
→ N=C(CF)OC1CC=CO1: energy change +10.6 kcal/mol  (addition)
→ N=C(CF)OC1C=COC1: energy change +13.8 kcal/mol  (addition)
→ N/C(=C\F)OC1C=COC1: energy change +30.1 kcal/mol  (addition)
→ NC(=O)[C@H](F)[C@@H]1C=CCO1: energy change -6.0 kcal/mol  (addition)
→ NC(O)(CF)c1ccoc1: energy change +1.2 kcal/mol  (addition)

C#N.CC(=O)CCC(=O)OC(C)=O
→ CC(=O)CCC(=O)O/C=N\C(C)=O: energy change -6.5 kcal/mol
→ CC(=O)C/C=C(\OC=N)OC(C)=O: energy change +13.6 kcal/mol  (addition)
→ C=C(O)OC(=O)CCC(C)=O.[C-]#[NH+]: energy change +33.6 kcal/mol
→ C=NOC(=C)OC(=O)CCC(C)=O: energy change +49.5 kcal/mol  (addition)
→ CC(=O)OC(=O)CC(C=N)C(C)=O: energy change -7.4 kcal/mol  (addition)